Computed reactions and their energies (electronic energies, gas phase; relative to separate molecules; machine-learned potential, ±0.8 kcal/mol)

reactant: FB(F)F.O=C=CC1CCC1
product: FB(F)O/C(F)=C/C1CCC1
reaction energy: -1.4 kcal/mol